Isomers, calculated energies in kcal/mol (electronic energies, gas phase; best shapes found)

| isomer | energy |
|---|---|
| C=C(/C=C\CC(C)C)CC | 0.0 |
| C/C=C/C(C)/C=C/C(C)C | 0.2 ± 0.4 |
| CC[C@H]1C[C@@H]1/C=C/C(C)C | 6.8 ± 0.4 |

| isomer | energy |
|---|---|
| C#CC/C=C\CC(=C)SC | 0.0 |
| C#CC/C=C\[C@H]1C[C@H]1SC | 6.4 ± 0.7 |
| C#C[C@@H]1C[C@H]1[C@H]1C[C@H]1SC | 11.9 ± 0.7 |
| CS[C@@H]1C[C@@H]1/C=C\C1C=C1 | 25.9 ± 0.7 |

| isomer | energy |
|---|---|
| CS(=O)(=O)/C=C\[C@H]1C[C@H]1C=O | 0.0 |
| CS1(=O)=CCC2CC2C(=O)O1 | 27.2 ± 0.8 |
| CS(=O)(O)=CC1C2C(C=O)C12 | 64.2 ± 0.8 |

| isomer | energy |
|---|---|
| O=C1CONC1O | 0.0 |
| NOCC(=O)C=O | 7.8 ± 0.5 |
| NO/C=C(/O)C=O | 17.4 ± 0.5 |
| NO/C=C1/OC1O | 43.2 ± 0.5 |

| isomer | energy |
|---|---|
| C=C(/C=C/F)CCC#N | 0.0 |
| N#C/C=C/C/C=C\CF | 4.5 ± 0.6 |
| N#CC[C@H]1C[C@H]1/C=C/F | 9.5 ± 0.6 |

| isomer | energy |
|---|---|
| C/C(C=C=O)=C/CO | 0.0 |
| CC1(C=C=O)CCO1 | 8.9 ± 0.3 |
| CC(=C=C=O)CCO | 13.3 ± 0.3 |

| isomer | energy |
|---|---|
| C#C/C=C/C(C)=C\N(C)C | 0.0 |
| C#CC/C=C\C=C\N(C)C | 1.3 ± 0.7 |
| C#C/C=C/[C@H]1C[C@H]1N(C)C | 10.3 ± 0.7 |
| C=C=C[C@H]1[C@H]2[C@@H]1[C@H]2N(C)C | 28.7 ± 0.7 |

| isomer | energy |
|---|---|
| C=C(/C=C\CCCl)C(C)=O | 0.0 |
| CC(=O)[C@H]1C[C@@H]1/C=C/CCl | 3.9 ± 0.7 |
| C=C(O)[C@H]1C[C@@H]1/C=C/CCl | 17.6 ± 0.7 |

| isomer | energy |
|---|---|
| CC(/C=C/C#N)CC=O | 0.0 |
| CO/C(C)=C/C=C/C#N | 11.5 ± 0.6 |
| CO/C=C/C/C=C/C#N | 17.1 ± 0.6 |
| CO[C@H]1C[C@@H]1/C=C/C#N | 27.1 ± 0.6 |
| CO[C@H]1[C@@H]2[C@@H](C=C=N)[C@H]12 | 73.6 ± 0.6 |

| isomer | energy |
|---|---|
| CCC(OC=O)N(C)CC | 0.0 |
| CC[C@H]1O[C@@H](O)CCN1C | 3.1 ± 0.7 |
| CCC(O)N(C)CCC=O | 13.6 ± 0.7 |
| C/C=C\N(C)CCC(O)O | 18.8 ± 0.7 |